Calculated reactions (gas phase, electronic energies; closed-shell steps only; machine-learned potential)

C=C(C)C(=O)Cc1ccco1
  C=C(C)C1=C[C@H]2OC=C[C@H]2O1   barrier 68.1 ± 0.4 kcal/mol
  C=C1C[C@H]2C=CO[C@@H]2CC1=O   barrier 71.1 ± 0.5 kcal/mol

* * *

NCCC(=O)C1CC1
  C=C(O)C1CC1.C=N   barrier 46.7 ± 0.6 kcal/mol
  NC/C=C(\O)C1CC1   barrier 50.1 ± 0.6 kcal/mol
  C=C/C=C(\O)CCN   barrier 66.6 ± 2.1 kcal/mol
  NCC[C@]1(O)[C@H]2C[C@H]21   barrier 73.0 ± 0.6 kcal/mol
  NCCC(O)=C1CC1   barrier 74.7 ± 0.6 kcal/mol  ([1,3] hydrogen shift)
  C=C(C)C(=O)CCN   barrier 79.1 ± 2.1 kcal/mol
  C1CC1.NCC=C=O   barrier 89.4 ± 0.6 kcal/mol
  C=N.CC(=O)C1CC1   barrier 103.3 ± 0.6 kcal/mol

* * *

O=C(S)CO
  OCC(O)=S   barrier 32.5 ± 0.4 kcal/mol  ([1,3] hydrogen shift)
  C=O.S.[C-]#[O+]   barrier 52.9 ± 0.3 kcal/mol
  OC1(S)CO1   barrier 56.7 ± 0.4 kcal/mol
  O=C=CO.S   barrier 68.1 ± 0.4 kcal/mol  (loss of hydrogen sulfide)
  O/C=C(/O)S   barrier 70.4 ± 0.4 kcal/mol  ([1,3] hydrogen shift)
  CO.O=C=S   barrier 72.4 ± 0.3 kcal/mol  (loss of methanol)
  O=CC(=O)S.[H][H]   barrier 97.6 ± 0.4 kcal/mol  (loss of hydrogen)